Computed reactions and their energies (electronic energies, gas phase; reactants and products apart; closed-shell steps only; from a machine-learned potential)

product, reaction energy (kcal/mol)

Start: C/C=C(\F)C#N.COC([SiH3])Cl
CO[C@H](Cl)[SiH2][C@H](C)C(F)=C=N	1.1 ± 0.8  (addition)


Start: C1=C[C@@H]2[C@H]1[C@@H]2C1CC1
C1=CC(C2CC2)C=C1	-47.0 ± 0.3  (ring opening)
C1=CC(C=C2CC2)C1	-8.3 ± 0.3
C1=C/C(=C/C2CC2)C1	-21.2 ± 0.3
C1=CC(CC2CC2)=C1	14.8 ± 0.3


Start: O=C(/C=C(/O)CCl)CCCl
Cl.O=C1C=C(CCCl)OC1	5.3 ± 0.7  (loss of hydrogen chloride)
OC(=C\Cl)/C=C(\O)CCCl	6.5 ± 0.7  ([1,5] hydrogen shift)
O/C(=C\C(O)=C/Cl)CCCl	9.5 ± 0.7  ([1,5] hydrogen shift)
OC1(CCl)C=C(CCCl)O1	23.8 ± 0.7  (ring closure (ring of 4))
O=C(CCl)CC(=O)CCCl	-3.7 ± 0.7  ([1,3] hydrogen shift)
C=CC(=O)/C=C(/O)CCl.Cl	18.2 ± 0.7  (loss of hydrogen chloride)
OC(=C\CCl)/C=C(/O)CCl	11.9 ± 0.7  ([1,3] hydrogen shift)
C=CCl.O=C=CC(O)CCl	38.5 ± 0.7
CCl.O=C=CC(=O)CCCl	16.6 ± 0.7  (loss of chloromethane)